Calculated reactions, lowest barriers found (electronic energies, gas phase; reactants and products apart)

From CC1(Cl)C(=O)[BH-]2N3C1[S+]23
→ CC1(Cl)C=NSBC1=O: Ea = 32.8 ± 0.6 kcal/mol; ΔE = -7.8 ± 0.7 kcal/mol
→ CC1(SCl)C=NBC1=O: Ea = 51.0 ± 0.8 kcal/mol; ΔE = 3.9 ± 0.7 kcal/mol
→ CC1N2[BH-]3C(=O)C1(Cl)[S+]32: Ea = 53.8 ± 0.6 kcal/mol; ΔE = 13.0 ± 0.6 kcal/mol
→ C=C1C(=O)[BH-]2N3C1[S+]23.Cl: Ea = 61.0 ± 0.7 kcal/mol; ΔE = 18.6 ± 0.6 kcal/mol

* * *

From C1=C[C@@H]([C@H]2CO2)CC1.[CH2-][S+](C)C
→ [CH2-][S+](C)CC1CCC(C2CO2)C1: Ea = 31.9 ± 0.8 kcal/mol; ΔE = -21.6 ± 0.8 kcal/mol

* * *

From CC1=CC=NC1.N=NP1=[NH+]NC=1[O-]
→ C=C1CN=CC1N(N)P1=[NH+]NC=1[O-]: Ea = 26.2 ± 1.0 kcal/mol; ΔE = -15.5 ± 0.9 kcal/mol
→ CC1=CN=C[C@@H]1O[C@H]1NNP1N=N: Ea = 59.8 ± 0.9 kcal/mol; ΔE = 18.5 ± 0.9 kcal/mol

* * *

From O=C=C(CO)[SiH2]O
→ C=C=C=O.O[SiH2]O: Ea = 39.1 ± 0.5 kcal/mol; ΔE = 11.2 ± 0.5 kcal/mol
→ OCC#CO[SiH2]O: Ea = 46.8 ± 0.5 kcal/mol; ΔE = 14.1 ± 0.5 kcal/mol
→ C=C([SiH2]O)C(=O)O: Ea = 51.4 ± 0.5 kcal/mol; ΔE = -19.1 ± 0.5 kcal/mol
→ C=O.OC#C[SiH2]O: Ea = 51.8 ± 0.5 kcal/mol; ΔE = 49.0 ± 0.5 kcal/mol
→ C=O.O=C=C[SiH2]O: Ea = 63.5 ± 0.6 kcal/mol; ΔE = 20.3 ± 0.5 kcal/mol
→ O=C1OCC1[SiH2]O: Ea = 72.2 ± 0.5 kcal/mol; ΔE = -9.0 ± 0.5 kcal/mol

* * *

From C=C1OOC1=C=C=O.CC#CSCBr
→ C=C=C(SCBr)C(O)=C=C1OOC1=C: Ea = 38.0 ± 1.0 kcal/mol; ΔE = -9.7 ± 1.0 kcal/mol

* * *

From CC#C/C(=N/CN)C(=O)CF
→ CC#CC1=NCNC1(O)CF: Ea = 22.6 ± 0.8 kcal/mol; ΔE = -15.7 ± 0.8 kcal/mol
→ C=C=C1/C(=N/CN)C1(O)CF: Ea = 59.6 ± 0.8 kcal/mol; ΔE = 36.4 ± 0.8 kcal/mol
→ CC#CC(=N/CN)/C(O)=C\F: Ea = 71.8 ± 0.8 kcal/mol; ΔE = 9.2 ± 0.8 kcal/mol
→ CC#C[C@@]12NCN[C@]1(CF)O2: Ea = 73.5 ± 0.8 kcal/mol; ΔE = 6.1 ± 0.8 kcal/mol
→ CC=C=C(/N=C/N)C(=O)CF: Ea = 75.9 ± 0.8 kcal/mol; ΔE = -15.5 ± 0.8 kcal/mol

* * *

From C=C=C(O)C(=C=S)CC
→ C=C1C(=S)C(CC)=C1O: Ea = 18.2 ± 0.6 kcal/mol; ΔE = -22.9 ± 0.6 kcal/mol
→ C=C/C(O)=C1/C(=S)C1C: Ea = 46.5 ± 0.6 kcal/mol; ΔE = -1.3 ± 0.7 kcal/mol

* * *

From CCC(C)([SiH3])CO
→ C=C(C)CC.O[SiH3]: Ea = 37.5 ± 0.5 kcal/mol; ΔE = -13.7 ± 0.5 kcal/mol
→ CCC(C)CO[SiH3]: Ea = 74.8 ± 0.5 kcal/mol; ΔE = -25.2 ± 0.5 kcal/mol
→ CCC(C)(O)C[SiH3]: Ea = 82.8 ± 0.5 kcal/mol; ΔE = -7.1 ± 0.5 kcal/mol
→ C=O.CCC(C)[SiH3]: Ea = 89.4 ± 0.5 kcal/mol; ΔE = 19.0 ± 0.5 kcal/mol